[1,3] shift of a group, calculated (gas phase, no zero-point energy; closed-shell steps only)

(barrier, reaction energy; eV)
C=C1[C@@H](C)C[C@@]1(C)F → CC1=C(CF)C(C)C1: 2.82 ± 0.02, +0.22 ± 0.02
C/C(O)=N\CN → C=NC(C)(N)O: 2.63 ± 0.02, +0.26 ± 0.02
N#CC(=C=S)N1CO1 → N#CC1=NCOC1=S: 0.72 ± 0.09, -3.30 ± 0.02
NC1CC=C(OCO)S1 → N[C@@H]1C[C@@H]1C(=S)OCO: 1.60 ± 0.03, +0.45 ± 0.03
CNCCSOC=S → CNCCSSC=O: 0.96 ± 0.02, -1.12 ± 0.02